Isomers by computed energy, kcal/mol (electronic energies, gas phase; best shapes found; ±0.6 kcal/mol)

isomer,energy
CC(O)CCC(=N)N,0
CC(O)CC=C(N)N,5
CC(O)C/C=C(\[NH-])[NH3+],51